CC(=O)CCBr with 5 partners: lowest computed barriers found (gas phase, no zero-point energy; relative to the pair in contact; products in contact; ±0.6 kcal/mol)

fluoride: C=CC(C)=O.F.[Br-], barrier 2.4 kcal/mol, ΔE -33.0 kcal/mol
methanethiolate: CSCCC(C)=O.[Br-], barrier 9.2 kcal/mol, ΔE -34.4 kcal/mol
cyanide: CC(=O)CCC#N.[Br-], barrier 13.2 kcal/mol, ΔE -41.3 kcal/mol
chloride: CC(=O)CCCl.[Br-], barrier 15.4 kcal/mol, ΔE -6.0 kcal/mol
borohydride: B.CCC(C)=O.[Br-], barrier 15.7 kcal/mol, ΔE -19.6 kcal/mol